Easiest reactions found, calculated (gas phase, no zero-point energy; reactants and products apart; closed-shell steps only; machine-learned potential)

Reactant: C[C@H](F)[C@](C)(S)S[C@@H](C)O
Product: CC(=S)C(C)F.CC(O)S
Barrier: 38 ± 1 kcal/mol
Reaction energy: 17 ± 1 kcal/mol

Reactant: C[C@H](F)[C@](C)(S)S[C@@H](C)O
Product: CC(F)C(C)(S)S.CC=O
Barrier: 44 ± 1 kcal/mol
Reaction energy: 13 ± 1 kcal/mol

Reactant: C[C@H](F)[C@](C)(S)S[C@@H](C)O
Product: CC(=S)SC(C)O.CCF
Barrier: 76 ± 1 kcal/mol
Reaction energy: 10 ± 1 kcal/mol

Reactant: OCC1C=C[CH+]C=C1Br
Product: OCC1=C[CH+]C=CC1Br
Barrier: 17 ± 1 kcal/mol
Reaction energy: 3 ± 1 kcal/mol

Reactant: OCC1C=C[CH+]C=C1Br
Product: [OH+]=CC1C=CCC=C1Br
Barrier: 40 ± 1 kcal/mol
Reaction energy: 12 ± 1 kcal/mol

Reactant: CC1(SN)C[SiH2]1
Product: CC(=S)C[SiH2]N
Barrier: 18 ± 1 kcal/mol
Reaction energy: -48 ± 1 kcal/mol

Reactant: CC1(SN)C[SiH2]1
Product: CC1([SH+]N)C[SiH-]1
Barrier: 50 ± 1 kcal/mol
Reaction energy: 44 ± 1 kcal/mol

Reactant: CC1(SN)C[SiH2]1
Product: C=C(C)[SiH2]SN
Barrier: 60 ± 1 kcal/mol
Reaction energy: -26 ± 1 kcal/mol

Reactant: BCCC1C(=C)C=C1C
Product: C=C1[C@H]2BCC[C@@H]1[C@H]2C
Barrier: 5 ± 1 kcal/mol
Reaction energy: -23 ± 1 kcal/mol

Reactant: BCCC1C(=C)C=C1C
Product: BCC/C=C(\C)C=C=C
Barrier: 46 ± 1 kcal/mol
Reaction energy: 10 ± 1 kcal/mol

Reactant: BCCC1C(=C)C=C1C
Product: BCCC1=C(C)C=C1C
Barrier: 83 ± 2 kcal/mol
Reaction energy: 36 ± 1 kcal/mol

Reactant: CC1=CC1C1=C(F)CS1
Product: C=C(F)C(=S)C1C=C1C
Barrier: 28 ± 1 kcal/mol
Reaction energy: -6 ± 1 kcal/mol

Reactant: CC1=CC1C1=C(F)CS1
Product: C=C=C/C=C1\SCC1F
Barrier: 44 ± 1 kcal/mol
Reaction energy: -22 ± 1 kcal/mol

Reactant: CC1=CC1C1=C(F)CS1
Product: C=C=CCC1=C(F)CS1
Barrier: 60 ± 2 kcal/mol
Reaction energy: -15 ± 1 kcal/mol

Reactant: CCC(C)(Cl)Br.N=NC(=O)CO
Product: CC(Cl)(Br)CCN/N=C(\O)CO
Barrier: 53 ± 1 kcal/mol
Reaction energy: -22 ± 1 kcal/mol

Reactant: CCC(C)(Cl)Br.N=NC(=O)CO
Product: C[C@@H](N/N=C(\O)CO)[C@@](C)(Cl)Br
Barrier: 53 ± 1 kcal/mol
Reaction energy: -24 ± 1 kcal/mol

Reactant: CCC(C)(Cl)Br.N=NC(=O)CO
Product: CCC(Cl)(Br)CN/N=C(\O)CO
Barrier: 56 ± 1 kcal/mol
Reaction energy: -21 ± 1 kcal/mol

Reactant: CCC(C)(Cl)Br.N=NC(=O)CO
Product: CC[C@@](Cl)(Br)C[C@@](O)(CO)N=N
Barrier: 74 ± 1 kcal/mol
Reaction energy: -11 ± 1 kcal/mol

Reactant: C=C(Br)/C(N=O)=C(/C)F
Product: C=C(F)/C(=N\O)C(=C)Br
Barrier: 24 ± 1 kcal/mol
Reaction energy: -8 ± 1 kcal/mol

Reactant: C=C(Br)/C(N=O)=C(/C)F
Product: C=C(Br)C1=NOC1(C)F
Barrier: 29 ± 1 kcal/mol
Reaction energy: -9 ± 1 kcal/mol

Reactant: C=C(Br)/C(N=O)=C(/C)F
Product: CC(F)=C=C(Br)CN=O
Barrier: 43 ± 1 kcal/mol
Reaction energy: 19 ± 1 kcal/mol

Reactant: C=C(Br)/C(N=O)=C(/C)F
Product: CC1(F)CC(Br)=C1N=O
Barrier: 47 ± 1 kcal/mol
Reaction energy: 6 ± 2 kcal/mol

Reactant: C=C(Br)/C(N=O)=C(/C)F
Product: C=C=C(N=O)C(C)(F)Br
Barrier: 55 ± 1 kcal/mol
Reaction energy: 16 ± 1 kcal/mol

Reactant: C=C(Br)/C(N=O)=C(/C)F
Product: Br.C=C=C(N=O)C(=C)F
Barrier: 61 ± 1 kcal/mol
Reaction energy: 35 ± 1 kcal/mol

Reactant: C=C(Br)/C(N=O)=C(/C)F
Product: C=C(F)/C(N=O)=C(\C)Br
Barrier: 69 ± 1 kcal/mol
Reaction energy: 4 ± 1 kcal/mol

Reactant: NC1=CC1(Br)C=C=CS
Product: N[C@@]12C[C@]1(Br)C=C2C=S
Barrier: 30 ± 1 kcal/mol
Reaction energy: -14 ± 1 kcal/mol

Reactant: NC1=CC1(Br)C=C=CS
Product: N=C=C/C(Br)=C/C=C/S
Barrier: 43 ± 1 kcal/mol
Reaction energy: -36 ± 1 kcal/mol

Reactant: NC1=CC1(Br)C=C=CS
Product: NC1=CC1(Br)/C=C/C=S
Barrier: 47 ± 1 kcal/mol
Reaction energy: -18 ± 1 kcal/mol

Reactant: C[C@@H]1N=CC[C@@]2(Cl)C[C@H]12
Product: CC1CCC(Cl)=CC=N1
Barrier: 36 ± 2 kcal/mol
Reaction energy: -42 ± 1 kcal/mol

Reactant: C[C@@H]1N=CC[C@@]2(Cl)C[C@H]12
Product: CC1C=C(CCl)CC=N1
Barrier: 40 ± 1 kcal/mol
Reaction energy: -44 ± 1 kcal/mol

Reactant: C[C@@H]1N=CC[C@@]2(Cl)C[C@H]12
Product: CC1CC=C(Cl)CC=N1
Barrier: 41 ± 2 kcal/mol
Reaction energy: -39 ± 1 kcal/mol

Reactant: C[C@@H]1N=CC[C@@]2(Cl)C[C@H]12
Product: C[C@H]1C=C[C@@H](Cl)CC=N1
Barrier: 43 ± 1 kcal/mol
Reaction energy: -37 ± 1 kcal/mol

Reactant: C=C1CC12NO2.CC1=NC(=O)C1=S
Product: C[C@@]12C[C@]3(C[C@]34NO4)OC(=N1)C2=S
Barrier: 43 ± 1 kcal/mol
Reaction energy: 23 ± 1 kcal/mol

Reactant: C=C1CC12NO2.CC1=NC(=O)C1=S
Product: C=C1C[C@@]1(O)N1S[C@]12C(=O)N=C2C
Barrier: 48 ± 1 kcal/mol
Reaction energy: -60 ± 1 kcal/mol

Reactant: COC(=C=C=S)CN
Product: CC(=C=S)C(=O)CN
Barrier: 51 ± 1 kcal/mol
Reaction energy: -30 ± 1 kcal/mol

Reactant: COC(=C=C=S)CN
Product: COC1=C=C(S)NC1
Barrier: 54 ± 1 kcal/mol
Reaction energy: 12 ± 1 kcal/mol

Reactant: COC(=C=C=S)CN
Product: C=O.NCC#CC=S
Barrier: 60 ± 1 kcal/mol
Reaction energy: 24 ± 1 kcal/mol

Reactant: COC(=C=C=S)CN
Product: CSC#CC(=O)CN
Barrier: 60 ± 1 kcal/mol
Reaction energy: -9 ± 1 kcal/mol

Reactant: COC(=C=C=S)CN
Product: C=N.COC#CC=S
Barrier: 65 ± 1 kcal/mol
Reaction energy: 42 ± 1 kcal/mol

Reactant: COC(=C=C=S)CN
Product: COC1=CC(=S)NC1
Barrier: 74 ± 1 kcal/mol
Reaction energy: -42 ± 1 kcal/mol

Reactant: C=C(Br)C#CS.ClC1C=CCO1
Product: C=C(Br)C(=C=S)[C@@H]1CO[C@H](Cl)C1
Barrier: 22 ± 1 kcal/mol
Reaction energy: -40 ± 1 kcal/mol

Reactant: C=C(Br)C#CS.ClC1C=CCO1
Product: SC1=C=C(Br)C[C@H]2[C@@H]1CO[C@@H]2Cl
Barrier: 25 ± 1 kcal/mol
Reaction energy: -25 ± 1 kcal/mol

Reactant: C=C(Br)C#CS.ClC1C=CCO1
Product: SC1=C=C(Br)C[C@@H]2CO[C@H](Cl)[C@H]12
Barrier: 30 ± 1 kcal/mol
Reaction energy: -25 ± 1 kcal/mol

Reactant: C=C(Br)C#CS.ClC1C=CCO1
Product: C=C(Br)/C=C(\S)[C@@H]1C=CO[C@@H]1Cl
Barrier: 40 ± 1 kcal/mol
Reaction energy: -39 ± 1 kcal/mol

Reactant: C=C(Br)C#CS.ClC1C=CCO1
Product: C=C(Br)C#CS[C@@H]1CO[C@H](Cl)C1
Barrier: 51 ± 1 kcal/mol
Reaction energy: -25 ± 1 kcal/mol